Isomers, calculated energies in kJ/mol (electronic energies, gas phase; best shapes found; from a machine-learned potential, ±3 kJ/mol)

N[C@@H]1[C@@H](O)CC[C@@]1(O)SCF  0
CC[C@H](O)[C@@H](N)C(=O)SCF  1
NCC(O)CCC(=O)SCF  4
CC[C@@](O)(SCF)[C@H](N)C=O  56

---

Cc1csc(=O)n1C  0
COc1nc(C)cs1  64
CC(C)(C=S)N=C=O  80
C=C=CS/C(O)=N/C  253